Calculated barriers for different R in [R]CC(C)([O-])OC ([1,3] hydrogen shift) (electronic energies, gas phase; lowest routes found; machine-learned potential)

R = dimethylphosphino: COC(C)([O-])CP(C)C → COC(C)(O)[CH-]P(C)C

| R | barrier (eV) | reaction energy (eV) |
|---|---|---|
| vinyl | 1.69 ± 0.01 | 0.75 ± 0.01 |
| propynyl | 1.60 ± 0.02 | 0.74 ± 0.02 |
| isopropenyl | 1.83 ± 0.02 | 0.77 ± 0.02 |
| 4-chlorophenyl | 1.78 ± 0.04 | 0.55 ± 0.04 |
| methyl | 2.06 ± 0.01 | 1.51 ± 0.01 |
| 2-oxopropyl | 2.05 ± 0.02 | 1.43 ± 0.02 |
| dimethylamino | 2.06 ± 0.03 | 1.49 ± 0.03 |
| ethynyl | 1.56 ± 0.01 | 0.59 ± 0.01 |
| aminomethyl | 2.17 ± 0.02 | 1.50 ± 0.03 |
| phenyl | 1.70 ± 0.02 | 0.62 ± 0.02 |
| hydroxymethyl | 2.24 ± 0.01 | 1.56 ± 0.01 |
| allyl | 2.05 ± 0.02 | 1.41 ± 0.02 |
| 4-methylphenyl | 1.78 ± 0.02 | 0.67 ± 0.02 |
| benzyl | 2.02 ± 0.02 | 1.46 ± 0.02 |
| mercapto | 1.83 ± 0.02 | 1.03 ± 0.02 |
| methoxy | 1.91 ± 0.02 | 1.41 ± 0.02 |
| methoxymethyl | 1.99 ± 0.02 | 1.30 ± 0.02 |
| carboxy | 1.45 ± 0.02 | 0.02 ± 0.02 |
| 2-furyl | 1.76 ± 0.02 | 0.68 ± 0.02 |
| 4-fluorophenyl | 1.90 ± 0.04 | 0.70 ± 0.04 |
| phenoxy | 1.90 ± 0.02 | 1.30 ± 0.02 |
| 4-aminophenyl | 1.88 ± 0.04 | 0.78 ± 0.04 |
| 2-hydroxyethyl | 2.17 ± 0.02 | 1.37 ± 0.02 |
| chloro | 1.89 ± 0.02 | 1.23 ± 0.02 |
| methoxycarbonyl | 1.47 ± 0.02 | -0.13 ± 0.02 |
| ethyl | 2.02 ± 0.02 | 1.44 ± 0.02 |
| acetoxy | 1.87 ± 0.02 | 1.26 ± 0.02 |
| carboxymethyl | 2.06 ± 0.02 | 1.49 ± 0.02 |
| cyanomethyl | 2.04 ± 0.03 | 1.51 ± 0.03 |
| propargyl | 2.08 ± 0.02 | 1.50 ± 0.02 |
| isopropyl | 2.05 ± 0.02 | 1.47 ± 0.02 |
| 2-thienyl | 1.76 ± 0.03 | 0.71 ± 0.03 |
| hydroxy | 2.36 ± 0.01 | 1.91 ± 0.01 |
| tert-butyl | 2.12 ± 0.02 | 1.65 ± 0.02 |
| methylsulfinyl | 1.80 ± 0.03 | 0.73 ± 0.03 |
| acetyl | 1.55 ± 0.02 | 0.35 ± 0.02 |
| difluoromethyl | 1.81 ± 0.03 | 1.06 ± 0.03 |
| carbamoyl | 1.84 ± 0.03 | 0.79 ± 0.03 |
| cyano | 1.45 ± 0.02 | 0.51 ± 0.02 |
| dimethylphosphino | 1.79 ± 0.03 | 0.96 ± 0.03 |
| trifluoromethoxy | 1.90 ± 0.03 | 1.28 ± 0.03 |
| methylthio | 1.63 ± 0.03 | 0.87 ± 0.03 |
| trimethylsilyl | 1.77 ± 0.03 | 0.96 ± 0.03 |
| trifluoromethyl | 1.56 ± 0.03 | 0.82 ± 0.03 |
| nitro | 1.51 ± 0.03 | -0.36 ± 0.03 |
| fluoro | 1.98 ± 0.02 | 1.50 ± 0.02 |
| amino | 2.22 ± 0.02 | 1.72 ± 0.02 |
| methylsulfonyl | 1.59 ± 0.03 | 0.57 ± 0.03 |
| formyl | 1.36 ± 0.01 | 0.10 ± 0.01 |